Calculated reactions, lowest barriers found (gas phase, no zero-point energy; products apart; closed-shell steps only; machine-learned potential, ±0.03 eV)

Reactions of NC[C@H]1CC=N[C@@H]1CO

| product | barrier (eV) | reaction energy (eV) | kind |
|---|---|---|---|
| C=O.NCC1C=NCC1 | 2.42 | +1.03 | loss of formaldehyde |